Computed reactions, easiest found (gas phase, no zero-point energy; reactants and products apart; closed-shell steps only)

CNN/C(=C(\C)N)C(O)O

| product | reaction energy (kcal/mol) | barrier (kcal/mol) |
|---|---|---|
| C=N.CC(N)C(=N)C(O)O | -5.6 ± 0.7 | 33.2 ± 0.7 |
| CNN/C(C=O)=C(\C)N.O | 3.4 ± 0.7 | 39.4 ± 0.7 |

CC[C@@H]1SSC[C@H]1N

| product | reaction energy (kcal/mol) | barrier (kcal/mol) |
|---|---|---|
| CCC1C(N)CS1=S | 23.9 ± 0.6 | 56.6 ± 2.1 |
| CCC(=S)C(N)CS | 16.7 ± 0.6 | 63.4 ± 0.6 |
| CC[C@H](S)[C@H](N)C=S | 20.5 ± 0.6 | 63.5 ± 0.6 |
| CCCSSCC=N | 12.6 ± 0.6 | 97.3 ± 0.6 |
| CCC(C=N)SSC | 11.1 ± 0.6 | 98.8 ± 0.6 |

C=CC1=C(C(=S)Cl)N(C)C1

| product | reaction energy (kcal/mol) | barrier (kcal/mol) |
|---|---|---|
| C=CC(=C)/C(=N/C)C(=S)Cl | -4.3 ± 0.7 | 34.8 ± 0.7 |
| CN1C/C(=C/CCl)C1=C=S | 12.4 ± 0.7 | 41.8 ± 0.7 |
| CN1CC2=CCC21C(=S)Cl | 41.0 ± 0.7 | 60.0 ± 0.7 |
| C=CC(=C=C(S)Cl)CN=C | 14.0 ± 0.7 | 64.6 ± 0.7 |

C=C(/N=C/[SiH2]O)OC

| product | reaction energy (kcal/mol) | barrier (kcal/mol) |
|---|---|---|
| COC1=NC([SiH2]O)C1 | -3.1 ± 0.6 | 35.0 ± 0.6 |
| C=C=NC[SiH2]O.C=O | 24.0 ± 0.6 | 57.3 ± 0.6 |
| O[SiH2]C/N=C1/CCO1 | -7.7 ± 0.6 | 63.4 ± 2.1 |

BCC/C(=C\C)C(=C)C

| product | reaction energy (kcal/mol) | barrier (kcal/mol) |
|---|---|---|
| C/C=C1\CCBCC1C | -23.0 ± 0.6 | 3.9 ± 0.6 |
| C/C=C1\CCBC1(C)C | -18.6 ± 0.6 | 6.8 ± 0.6 |
| C=C(C)[C@@H]1CCB[C@@H]1C | -17.7 ± 0.6 | 19.4 ± 0.7 |
| B=C.C=C(C)C(=C)CC | 39.7 ± 0.6 | 70.5 ± 0.6 |

C=C=NC(N)S

| product | reaction energy (kcal/mol) | barrier (kcal/mol) |
|---|---|---|
| CC#N.NC=S | -25.3 ± 0.4 | 18.4 ± 0.4 |
| CC#N.N=CS | -14.2 ± 0.4 | 22.9 ± 0.4 |
| C=C=NC([NH3+])[S-] | 19.6 ± 0.4 | 30.9 ± 0.4 |
| C=C1[N-]C(S)[NH2+]1 | 34.3 ± 0.4 | 40.2 ± 0.4 |
| C#C/N=C/N.S | 17.7 ± 0.4 | 45.2 ± 0.4 |
| C#C/N=C\N.S | 16.2 ± 0.4 | 50.4 ± 0.4 |

N=C1CNO1.O=C1CC(=S)S1

| product | reaction energy (kcal/mol) | barrier (kcal/mol) |
|---|---|---|
| N=C1C[NH+](C(=O)CC(=S)[S-])O1 | 9.1 ± 0.8 | 9.6 ± 0.8 |

C=NC#CC(O)OC

| product | reaction energy (kcal/mol) | barrier (kcal/mol) |
|---|---|---|
| C=NC#CC=O.CO | 11.7 ± 0.6 | 46.1 ± 0.6 |
| C=NC=C=CO.C=O | 11.4 ± 0.6 | 48.8 ± 0.6 |
| C#CN=C.COC=O | -1.1 ± 0.6 | 62.5 ± 0.6 |
| CN=C=C=C(O)OC | -11.8 ± 0.6 | 65.0 ± 0.6 |
| COC=C=C=NCO | -3.7 ± 0.6 | 65.2 ± 0.6 |